Lowest calculated barriers found (electronic energies, gas phase; reactants and products apart; closed-shell steps only; from a machine-learned potential)

Reactions of C/C(=C/C(C)C)ON
  CC(C)C1CC1=O.N   ΔE -45 ± 2 kJ/mol   barrier 169 ± 9 kJ/mol  (loss of ammonia)
  C/C=C/C(C)=O.CN   ΔE -112 ± 2 kJ/mol   barrier 278 ± 9 kJ/mol  (loss of methylamine)
  C=C=CC(C)C.NO   ΔE 129 ± 2 kJ/mol   barrier 345 ± 2 kJ/mol

Reactions of C#CNCC=C.CCC(=S)BS
  C#CN/C=C/CC(S)(BS)CC   ΔE -112 ± 4 kJ/mol   barrier 74 ± 4 kJ/mol  (addition)
  C#CNCC(C)S/C(BS)=C/C   ΔE -116 ± 4 kJ/mol   barrier 98 ± 4 kJ/mol  (addition)
  C#CNCCCS/C(BS)=C/C   ΔE -112 ± 4 kJ/mol   barrier 102 ± 4 kJ/mol  (addition)

Reactions of C=C=C(Cl)C(=S)S
  CC#CCl.S=C=S   ΔE -6 ± 2 kJ/mol   barrier 177 ± 2 kJ/mol
  S=C1SCC=C1Cl   ΔE -166 ± 2 kJ/mol   barrier 334 ± 2 kJ/mol

Reactions of B[C@H](O)CC1=N[C@H]1SC
  B[C@H](O)C[C@@H](C#N)SC   ΔE -144 ± 3 kJ/mol   barrier 205 ± 9 kJ/mol
  B[C@H](O)C[C@H]1C=N1.C=S   ΔE 158 ± 3 kJ/mol   barrier 222 ± 3 kJ/mol
  CSC1N=C1/C=C/[BH2-][OH2+]   ΔE -30 ± 3 kJ/mol   barrier 238 ± 3 kJ/mol